Loss of ethylene, calculated barrier and reaction energy (gas phase, electronic energies; products apart; closed-shell steps only)

(barrier, reaction energy; kJ/mol)
C/C=C(/O)CCC>>C=C.C=C(O)CC  253 ± 1  106 ± 1
CCC(C#N)CON>>C=C.N=C=CCON  304 ± 2  223 ± 2
C=C(C)OC(CC)N=N>>C=C.C=C(C)O/C=N/N  245 ± 3  101 ± 3
C=NP(C)CCF>>C=C.C=NP(C)F  257 ± 2  -13 ± 2
C=C(O)CCC>>C=C.C=C(C)O  254 ± 1  106 ± 1
C=C[C@@](CC)(CCl)[C@H](C)F>>C/C=C(\CCl)C(C)F.C=C  243 ± 3  97 ± 3
C=C[C@@H](O)CC[C@@](C)(O)C=C>>C=C.C=CC(C)(O)CCC=O  335 ± 9  66 ± 2
CCOPO/C(C)=N\C>>C/N=C(/C)OPO.C=C  280 ± 3  78 ± 3
CC=C=C(C)OCC>>C=C.CC=C=C(C)O  307 ± 1  81 ± 1
CC[C@@H](C#CO)[C@H]1CO1>>C=C.OC=C=CC1CO1  234 ± 2  79 ± 2
C=C1C(CBr)[NH+]1[B-]1(C#N)CC1>>C=C.C=C1B(C#N)NC1CBr  176 ± 4  -106 ± 3
C=CC(CC)OC>>C/C=C/OC.C=C  257 ± 1  98 ± 1